Computed reactions, easiest found (gas phase, no zero-point energy; reactants and products apart; machine-learned potential, ±0.7 kcal/mol)

product, reaction energy, barrier (kcal/mol)

Start: C#CCCBr.C1=CCC=C1
BrCC=C=CC1C=CCC1	-21	35
BrCC/C=C/C1C=CC=C1	-36	36
Br.C#CC[C@@H]1[C@H]2C=CC[C@H]21	+5	49
C#CC[C@@H](Br)[C@H]1C=CCC1	-21	54

Start: C1=CCC=C1.CC(=O)NCBr
CC(O)(NCBr)C1C=CC=C1	0	34
C[C@@]1(NCBr)O[C@@H]2C=C[C@H]1C2	+5	35
C[C@@]1(NCBr)O[C@H]2C=C[C@@H]1C2	+7	36
O=C(CC1C=CCC1)NCBr	-19	49
CC(=O)N[C@@H](Br)[C@H]1C=CCC1	-23	60
CC(=O)N(CBr)C1CC=CC1	-14	67

Start: C1=CCC=C1.CBr
Br.CC1C=CC=C1	-4	40
BrCC1C=CCC1	-20	56
C[C@@H]1CC=C[C@H]1Br	-23	60
C[C@@H]1C=C[C@H](Br)C1	-23	62